Calculated reactions, lowest barriers found (electronic energies, gas phase; reactants and products apart; closed-shell steps only; machine-learned potential, ±0.7 kcal/mol)

Reactant: C=C(O)C(CN)C(=O)CN
Product: C=C=O.NC/C=C(\O)CN
Reaction energy: 29 kcal/mol
Barrier: 61 kcal/mol

Reactant: C=C(O)C(CN)C(=O)CN
Product: CC(=O)C(CN)C(=O)CN
Reaction energy: -5 kcal/mol
Barrier: 65 kcal/mol

Reactant: C=C(O)C(CN)C(=O)CN
Product: C[C@@]1(O)NCC(=O)[C@@H]1CN
Reaction energy: -15 kcal/mol
Barrier: 68 kcal/mol

Reactant: C=C(O)C(CN)C(=O)CN
Product: C=C(O)C([C]O)CN.C=N
Reaction energy: 78 kcal/mol
Barrier: 82 kcal/mol

Reactant: C=C(O)C(CN)C(=O)CN
Product: C#CC(CN)C(=O)CN.O
Reaction energy: 36 kcal/mol
Barrier: 89 kcal/mol

Reactant: C=C(O)C(CN)C(=O)CN
Product: C=C(O)CC(=O)CN.C=N
Reaction energy: 27 kcal/mol
Barrier: 105 kcal/mol

Reactant: CC(Cl)Oc1ccccc1.CN=[N+]=[N-]
Product: C[C@@H](Cl)OC1=CC=C[C@H]2[C@@H]1N=NN2C
Reaction energy: 4 kcal/mol
Barrier: 33 kcal/mol

Reactant: CC(Cl)Oc1ccccc1.CN=[N+]=[N-]
Product: C[C@@H](Cl)O[C@]12C=CC=C[C@H]1N(C)N=N2
Reaction energy: 5 kcal/mol
Barrier: 35 kcal/mol

Reactant: C/C(=C\S)CS.C=CC12C=C1N2
Product: C=CC1=CC(S/C=C(\C)CS)N1
Reaction energy: -71 kcal/mol
Barrier: 0 kcal/mol

Reactant: C/C(=C\S)CS.C=CC12C=C1N2
Product: C=CC(=N)/C=[C-]/[SH+]/C=C(\C)CS
Reaction energy: -20 kcal/mol
Barrier: 9 kcal/mol

Reactant: C/C(=C\S)CS.C=CC12C=C1N2
Product: C=C(CS)[C@@H](S)[C@H](C)[C@]12C=C1N2
Reaction energy: -17 kcal/mol
Barrier: 35 kcal/mol

Reactant: CC=C=CN=N
Product: C#CCC.N#N
Reaction energy: -51 kcal/mol
Barrier: 15 kcal/mol

Reactant: CC=C=CN=N
Product: CC#C/C=N\N
Reaction energy: -9 kcal/mol
Barrier: 32 kcal/mol

Reactant: NSC1SC(=S)S1
Product: NSC=S.S=C=S
Reaction energy: -1 kcal/mol
Barrier: 33 kcal/mol

Reactant: NSC1SC(=S)S1
Product: S=C1NSC(S)S1
Reaction energy: -5 kcal/mol
Barrier: 42 kcal/mol

Reactant: NSC1SC(=S)S1
Product: S[C@]12NS[C@H](S1)S2
Reaction energy: 23 kcal/mol
Barrier: 54 kcal/mol

Reactant: CC(Cl)CN.[N-]=[N+]=N
Product: CC(Cl)C[NH2+][NH-].N#N
Reaction energy: -3 kcal/mol
Barrier: 33 kcal/mol

Reactant: CC(Cl)CN.[N-]=[N+]=N
Product: CC(CN)[Cl+][NH-].N#N
Reaction energy: 21 kcal/mol
Barrier: 44 kcal/mol

Reactant: CC(Cl)CN.[N-]=[N+]=N
Product: CC(Cl)CN[N+](=N)[NH-]
Reaction energy: 25 kcal/mol
Barrier: 73 kcal/mol